Calculated relative energies of isomers, kcal/mol (gas phase, electronic energies; best shapes found)

isomer,energy
CCC1CN=COC1,0.0
C[C@@H]1CNC[C@H]1C=O,1.4 ± 0.6
C[C@H]1[C@H]2CN[C@@H]1OC2,2.5 ± 0.6
C[C@@H]1C=NC[C@H]1CO,2.8 ± 0.6
CC1=CNCC1CO,6.5 ± 0.6

isomer,energy
CC1CNCC(C=S)=N1,0.0
CNCC(C)=[N+]=C=C[S-],43.0 ± 2.1
CNCC(C)N=C=C=S,43.0 ± 2.1